Computed reactions and their energies (electronic energies, gas phase; products apart; closed-shell steps only; machine-learned potential, ±2 kJ/mol)

Reactant: CC(F)C(=S)CNCO
Product: C[C@H](F)[C@]1(S)CNCO1
Reaction energy: -35 kJ/mol

Reactant: CC(F)C(=S)CNCO
Product: C=O.CC(F)C(=S)CN
Reaction energy: 79 kJ/mol

Reactant: CC(F)C(=S)CNCO
Product: CC(F)/C(S)=C\NCO
Reaction energy: -7 kJ/mol

Reactant: CC(F)C(=S)CNCO
Product: C=NCC(=S)C(C)F.O
Reaction energy: 62 kJ/mol

Reactant: CC(F)C(=S)CNCO
Product: C/C(F)=C(\S)CNCO
Reaction energy: 6 kJ/mol

Reactant: CC(F)C(=S)CNCO
Product: C=CC(=S)CNCO.F
Reaction energy: 63 kJ/mol


Reactant: CC=C=C(C)CCl
Product: C=C(C)/C(Cl)=C/C
Reaction energy: -62 kJ/mol

Reactant: CC=C=C(C)CCl
Product: C=C(C)C#CC.Cl
Reaction energy: 60 kJ/mol


Reactant: CC(O)C#C[SiH](C)C
Product: C=CC#C[SiH](C)C.O
Reaction energy: 46 kJ/mol

Reactant: CC(O)C#C[SiH](C)C
Product: CC=C=C(O)[SiH](C)C
Reaction energy: 28 kJ/mol

Reactant: CC(O)C#C[SiH](C)C
Product: CC1O/C1=C/[SiH](C)C
Reaction energy: 35 kJ/mol

Reactant: CC(O)C#C[SiH](C)C
Product: C#C[SiH](C)C.CC=O
Reaction energy: 66 kJ/mol

Reactant: CC(O)C#C[SiH](C)C
Product: CC=C=C=[Si](C)C.O
Reaction energy: 153 kJ/mol

Reactant: CC(O)C#C[SiH](C)C
Product: CC(=O)C#C[SiH](C)C.[H][H]
Reaction energy: 92 kJ/mol

Reactant: CC(O)C#C[SiH](C)C
Product: CC1OC=C1[SiH](C)C
Reaction energy: 17 kJ/mol